Calculated relative energies of isomers, kJ/mol (electronic energies, gas phase; best shapes found; from a machine-learned potential)

| isomer | energy |
|---|---|
| C=C1CCC(C)(C=O)N1 | 0 |
| CC1=COCC(=N)CC1 | 47 ± 3 |
| CC1=COCC(N)=CC1 | 67 ± 3 |
| CC/C(C)=C\OCC#N | 71 ± 3 |
| C=C1COC(C(=C)C)N1 | 77 ± 3 |

| isomer | energy |
|---|---|
| N#CCC=C=C=N | 0 |
| C#CC(=N)C1=NC1 | 147 ± 2 |
| C#C/C(N)=C1C=N/1 | 209 ± 2 |
| C=C=C([NH-])C1=[N+]=C1 | 372 ± 2 |

| isomer | energy |
|---|---|
| O[SiH]1C=CC(=S)SC1 | 0 |
| O[SiH]1C=C(C=S)SC1 | 12 ± 2 |
| O[SiH]1CSC(=C=S)C1 | 49 ± 2 |
| O[Si@H]1CS[C@H]2C(=S)[C@H]21 | 95 ± 2 |
| [O-][SiH]1C[S+]1C1CC1=S | 262 ± 2 |

| isomer | energy |
|---|---|
| C[C@H]1CCC(=N)/C(=C/N)[C@@H]1O | 0 |
| C[C@H]1CCC(=N)[C@H](C=N)[C@@H]1O | 2 ± 3 |
| CC[C@H](C)[C@@H](O)/C(C#N)=C\N | 7 ± 3 |
| C[C@@H](CCC#N)[C@@H](O)/C=C/N | 32 ± 3 |
| C[C@H]1CCN=C/C(=C/N)[C@@H]1O | 49 ± 3 |

| isomer | energy |
|---|---|
| CCC(=O)C1=NC(=O)CC1 | 0 |
| CCC(=O)C1=CCC(O)=N1 | 24 ± 3 |
| CCC(=O)C1=NC(O)=CC1 | 44 ± 3 |
| C=CC(N=C=O)C(=O)CC | 50 ± 3 |
| CCC(=O)C(=N)CC=C=O | 109 ± 3 |
| C/C=C(/[O-])C1=[NH+]C(=O)CC1 | 117 ± 9 |
| C=C(/N=C1\CO1)C(=O)CC | 229 ± 3 |

| isomer | energy |
|---|---|
| C=C1[C@@H](C)N[C@@](C)(F)[C@H]1C | 0 |
| C=C1[C@H](C)[C@](C)(F)N1CC | 84 ± 3 |
| C#C[C@H](C)[C@](C)(F)NCC | 142 ± 3 |
| C=C1C[C@@H]1[C@](C)(F)NCC | 167 ± 3 |